Hydrogen shift, calculated (gas phase, no zero-point energy; closed-shell steps only)

(barrier, reaction energy; eV)
C[Si@@H]1[C@H]2N[C@]21C → C[Si-]1[C@H]2[NH2+][C@]21C: 2.15 ± 0.02, +1.17 ± 0.02
C=C1CC(=O)C(C)=C=N1 → C=C1C=C([O-])C(C)=C=[NH+]1: 2.47 ± 0.03, +0.66 ± 0.09
C=NC1CCCN1C → C=NC1[CH-]CC[NH+]1C: 3.23 ± 0.02, +2.92 ± 0.02
FCC1CCNC1 → FC[C-]1CC[NH2+]C1: 3.24 ± 0.02, +2.68 ± 0.02
CC(=O)C1=NOCC1C → CC(=O)C1=C(C)C[OH+][N-]1: 3.29 ± 0.03, +2.67 ± 0.03
C/N=C(/O)Cc1ccc(N)cc1 → C/N=C(/O)CC1=CCC(=N)C=C1: 3.50 ± 0.04, +1.16 ± 0.04